[1,4] hydrogen shift, calculated barrier and reaction energy (electronic energies, gas phase; closed-shell steps only; ±2 kJ/mol)

(barrier, reaction energy; kJ/mol)
- SN1NSC2=C1CCC2 → [S-][N+]1=C2CCCC2SN1: 222, -14
- C=C(CN)CO/C=C/Br → C=C([CH-]/[O+]=C\CBr)CN: 229, 131
- C=COCC(=C)F → C=C(F)[CH-]/[O+]=C\C: 235, 158
- C=COCC(=C)P(C)C → C=C([CH-]/[O+]=C\C)P(C)C: 235, 157
- C=CCO/C=C/C(C)(C)C → C=C[CH-]/[O+]=C\CC(C)(C)C: 237, 158
- C=COCC(=C)OC → C=C([CH-]/[O+]=C\C)OC: 240, 166
- C=CCO/C=C/C#N → C=C[CH-]/[O+]=C\CC#N: 244, 176